Calculated reactions and barriers (electronic energies, gas phase; reactants and products apart; closed-shell steps only; from a machine-learned potential)

CC(CO)([CH:1]=[S:2])[NH:3][NH2:4]>>CC(CO)([CH2:1][SH:2])[N:3]=[NH:4]
broken N3-H5, N4-H6; formed C1-H5, S2-H6
energy change 0.1 ± 0.6 kcal/mol; barrier 47.2 ± 0.6 kcal/mol

CC(C[OH:3])(NN)[CH:1]=[S:2]>>CC1(NN)C[O:3][S:2][CH2:1]1
broken O3-H4; formed C1-H4, S2-O3
energy change 5.8 ± 0.6 kcal/mol; barrier 77.1 ± 0.6 kcal/mol

* * *

C[N:3](C1=[CH:4]BC1)[S:2][CH3:1]>>C[N:3]=C1CB[CH2:4]1.[CH2:1]=[S:2]
broken C1-H5, S2-N3; formed C4-H5
energy change 30.5 ± 0.6 kcal/mol; barrier 53.1 ± 0.6 kcal/mol

C[N:3](C1=CBC1)[S:2][CH3:1]>>C[NH:3]C1=CBC1.[CH2:1]=[S:2]
broken C1-H4, S2-N3; formed N3-H4
energy change 16.4 ± 0.6 kcal/mol; barrier 63.7 ± 0.6 kcal/mol

CS[N:1](C)[C:2]1=[CH:3][BH:4]C1>>CS[N:1](C)[BH:4]C[C:2]#[CH:3]
broken N1-C2, C3-B4; formed N1-B4
energy change -11.2 ± 0.6 kcal/mol; barrier 72.3 ± 0.6 kcal/mol

* * *

CC[SiH:1](C)[C:2](CO)=[S:3]>>CC[Si@:1]1(C)[C@@H:2](CO)[S:3]1
broken Si1-H4; formed Si1-S3, C2-H4
energy change -22.6 ± 0.6 kcal/mol; barrier 43.9 ± 0.6 kcal/mol

CC[SiH](C)[C:1](C[OH:3])=[S:2]>>CC[Si@@H](C)[C@@:1]1([SH:2])C[O:3]1
broken O3-H4; formed C1-O3, S2-H4
energy change 12.7 ± 0.6 kcal/mol; barrier 46.7 ± 0.6 kcal/mol

CC[SiH](C)[C:1](C[OH:3])=[S:2]>>CC[Si@@H](C)[C@:1]1([SH:2])C[O:3]1
broken O3-H4; formed C1-O3, S2-H4
energy change 12.6 ± 0.6 kcal/mol; barrier 47.1 ± 0.6 kcal/mol

CC[SiH](C)C(=[S:1])[CH2:2]O>>CC[SiH](C)/C([SH:1])=[CH:2]\O
broken C2-H3; formed S1-H3
energy change -4.6 ± 0.6 kcal/mol; barrier 53.5 ± 0.6 kcal/mol

CC[SiH:1](C)C(CO)=[S:2]>>CC/[Si:1](C)=C(\CO)[SH:2]
broken Si1-H3; formed S2-H3
energy change 17.5 ± 0.6 kcal/mol; barrier 58.0 ± 2.1 kcal/mol

CC[SiH](C)[C:1](=S)[CH2:2][OH:3]>>CC[SiH](C)[CH:1]=S.[CH2:2]=[O:3]
broken C1-C2, O3-H4; formed C1-H4
energy change 23.0 ± 0.6 kcal/mol; barrier 63.4 ± 0.6 kcal/mol

* * *

CN[C@@H](C)CS[C@H:1](F)C[NH2:2]>>CNC(C)CS[C-:1](F)C[NH3+:2]
broken C1-H3; formed N2-H3
energy change 56.3 ± 0.7 kcal/mol; barrier 69.7 ± 0.7 kcal/mol

* * *

CSC(F)C([CH2:3][S:2][CH2:1]C)=[O:4]>>CSC(F)C(=[CH2:3])[OH:4].C[CH:1]=[S:2]
broken C1-H5, S2-C3; formed O4-H5
energy change 29.3 ± 0.7 kcal/mol; barrier 48.3 ± 0.7 kcal/mol

CCSCC(=[O:1])[CH:2](F)[S:3][CH3:4]>>CCSC/C([OH:1])=[CH:2]/F.[S:3]=[CH2:4]
broken C2-S3, C4-H5; formed O1-H5
energy change 36.1 ± 0.7 kcal/mol; barrier 51.2 ± 0.7 kcal/mol

CCS[CH2:1]C(C(F)SC)=[O:2]>>CCS/[CH:1]=C(/C(F)SC)[OH:2]
broken C1-H3; formed O2-H3
energy change 3.5 ± 0.7 kcal/mol; barrier 69.0 ± 0.7 kcal/mol

CSC(F)C(=O)C[S:3][CH2:2][CH3:1]>>CSC(F)C(=O)C[SH:3].[CH2:1]=[CH2:2]
broken C1-H4, C2-S3; formed S3-H4
energy change 26.4 ± 0.7 kcal/mol; barrier 75.8 ± 0.7 kcal/mol

* * *

C[C:1]#[C:2]C.C[C@H]1S[C@]1(C)[PH2:3]>>C[C@H]1S[C@]1(C)[PH:3]/[C:2](C)=[CH:1]/C
broken P3-H4; formed C1-H4, C2-P3
energy change -36.9 ± 0.7 kcal/mol; barrier 50.0 ± 0.7 kcal/mol